Calculated reactions and barriers (electronic energies, gas phase; products apart; closed-shell steps only; machine-learned potential)

S[C@H]1C[C@H:1]2[CH2:2][C@@H:3]1[O:4]2>>SC(C[CH:1]=[CH2:2])[CH:3]=[O:4]
broken C1-O4, C2-C3
ΔE = -9.9 ± 0.5 kcal/mol; activation energy 53.0 ± 2.1 kcal/mol

S[C@H]1C[C@H:1]2[CH2:2][C@@H:3]1[O:4]2>>SC(C[CH:1]=[O:4])[CH:3]=[CH2:2]
broken C1-C2, C3-O4
ΔE = -9.3 ± 0.5 kcal/mol; activation energy 53.2 ± 2.1 kcal/mol

S[C@H:1]1C[C@H]2C[C@@H:2]1[O:3]2>>S[C:1]1=[CH:2]CC([OH:3])C1
broken C1-H4, C2-O3; formed O3-H4
ΔE = -21.3 ± 0.5 kcal/mol; activation energy 69.9 ± 0.6 kcal/mol

C1[C@H]2O[C@@H]1[C@@H:2]([SH:1])[CH2:3]2>>C1[C@H]2O[C@@H]1[CH:2]=[CH:3]2.[SH2:1]
broken S1-C2, C3-H4; formed S1-H4
ΔE = 36.4 ± 0.5 kcal/mol; activation energy 78.2 ± 0.5 kcal/mol

S[C@H]1C[C@H]2[CH2:1][C@@H:2]1[O:3]2>>S[C@H]1C[C@H]([OH:3])[CH:1]=[CH:2]1
broken C1-H4, C2-O3; formed O3-H4
ΔE = -18.3 ± 0.5 kcal/mol; activation energy 79.8 ± 0.6 kcal/mol

CC[NH:1][C@@H:2]1CC[C@H:3]1C>>CC/[N:1]=[CH:2]/CC[CH2:3]C
broken N1-H4, C2-C3; formed C3-H4
ΔE = -9.3 ± 0.6 kcal/mol; activation energy 61.3 ± 2.1 kcal/mol

CC[NH:1][C@H:2]1[C@H](C)C[CH2:3]1>>CC/[N:1]=[CH:2]/C(C)C[CH3:3]
broken N1-H4, C2-C3; formed C3-H4
ΔE = -10.6 ± 0.6 kcal/mol; activation energy 63.8 ± 2.1 kcal/mol

C[C@@H]1CC[C@H]1[NH:3][CH2:2][CH3:1]>>C[C@@H]1CC[C@H]1[NH2:3].[CH2:1]=[CH2:2]
broken C1-H4, C2-N3; formed N3-H4
ΔE = 20.5 ± 0.6 kcal/mol; activation energy 73.4 ± 0.6 kcal/mol

C[C@@H]1CC[C@H]1[NH:3][CH2:2][CH3:1]>>C[C@@H]1CC[C@H]1[N:3]=[CH2:2].[CH4:1]
broken C1-C2, N3-H4; formed C1-H4
ΔE = 16.3 ± 0.6 kcal/mol; activation energy 85.3 ± 2.1 kcal/mol